Calculated reactions, lowest barriers found (gas phase, no zero-point energy; relative to separate molecules; products apart, ions in contact; closed-shell steps only)

product, barrier, reaction energy (kcal/mol)

Start: CC(=O)C(O)CN
C[C@@]1(O)O[C@@H]1CN	53.6 ± 0.5	+20.4 ± 0.5
C/C(O)=C(\O)CN	55.5 ± 0.5	+10.9 ± 0.5
C=C(O)C(O)CN	70.9 ± 0.5	+10.2 ± 0.5
CC(=O)/C=C/N.O	79.5 ± 0.5	+5.2 ± 0.5
C.O=C1NCC1O	92.2 ± 0.5	+15.3 ± 0.5
CC(=O)C=O.CN	100.6 ± 0.5	+22.8 ± 0.5
CC=O.NCC=O	104.5 ± 0.5	+22.1 ± 0.5

* * *

Start: CC(=O)C(O)C(=O)Cc1ccc(Cl)cc1
CC(=O)C=O.Cc1ccc(Cl)cc1.[C-]#[O+]	77.5 ± 1.1	+26.0 ± 1.1

* * *

Start: C#CC(=C)C=O.C=C1C(C)N1O
C[C@@H]1N(O)[C@@]12C=C=C(C=O)CC2	25.7 ± 0.9	-32.6 ± 0.8
C#C/C(C)=C/[O-].C=C1C(C)=[N+]1O	48.0 ± 2.2	+41.8 ± 2.2

* * *

Start: C/C(S)=C(/N)Cl.N=C=CC(N)=S
CC(S)C(=[NH2+])Cl.N#C/C=C(\N)[S-]	7.5 ± 0.9	-8.6 ± 0.8
CC(=S)C(N)Cl.N#C/C=C(\N)S	20.3 ± 0.9	-13.6 ± 0.8
CC(=S)[C@@](N)(Cl)[C@@H](C=N)C(N)=S	24.2 ± 0.9	-24.6 ± 0.8